Isomers, calculated energies in kcal/mol (gas phase, no zero-point energy; best shapes found; ±0.7 kcal/mol)

| isomer | energy |
|---|---|
| C=C(N)CC1=NOC(F)N1 | 0.0 |
| CC(=N)CC1=NC(F)ON1 | 3.6 |
| C=C(N)CC(=N/O)/N=C/F | 20.6 |
| N=C1CC2(C1)NOC(F)N2 | 24.9 |
| NC1=C[C@@]2(C1)NO[C@@H](F)N2 | 25.8 |
| C=C(N)CC1=N[OH+]C(F)[N-]1 | 45.1 |
| C=C(N)C/C(N=O)=N/CF | 46.4 |

---

| isomer | energy |
|---|---|
| CC1CCN(C)CSC1 | 0.0 |
| CN(C)C1SCC1(C)C | 8.8 |
| C=C(C)CSCN(C)C | 12.5 |

---

| isomer | energy |
|---|---|
| C[C@@H]1O[C@]2(C)CC[C@H]1S2 | 0.0 |
| CC1=CCCC(C)(S)O1 | 5.6 |
| C=C1CC[C@H]([C@H](C)O)S1 | 6.2 |
| C=C[C@H]1CC[C@@](C)(O)S1 | 6.9 |
| C[C@H]1C=CC[C@](C)(S)O1 | 10.9 |
| C=C1CC[C@@H](S)[C@H](C)O1 | 12.3 |

---

| isomer | energy |
|---|---|
| C/C=C1/ON(C#N)CC1SS | 0.0 |
| CC#CC(CN(O)C#N)SS | 22.0 |
| C/C(N=C=NO)=C1/CC1SS | 31.8 |

---

| isomer | energy |
|---|---|
| C=C(C)CSCSC | 0.0 |
| CC/C=C/SCSC | 0.9 |
| CSCSC1CCC1 | 5.4 |
| CSCSCC1CC1 | 8.6 |

---

| isomer | energy |
|---|---|
| CCSCc1ccc(N)cc1 | 0.0 |
| CCSCC1=CCC(=N)C=C1 | 26.5 |
| CCSCC1=CCC(N)=C=C1 | 70.2 |